Computed reactant, transition state and product (gas phase, electronic energies; ±0.6 kcal/mol)

C/C=N/C(N=C=O)NN → CC#N.NN/C=N\C=O

17
reactant, positions in Å
C -1.5 2.3 0.1
C -0.4 1.3 0.4
N -0.6 0.1 0.2
C 0.4 -0.9 0.5
N 1.7 -0.4 0.9
C 2.6 0.0 0.2
O 3.5 0.4 -0.4
N 0.6 -1.7 -0.7
N -0.7 -2.5 -0.9
H -1.0 3.1 -0.6
H -2.3 1.9 -0.3
H -1.7 2.9 1.0
H 0.5 1.7 0.9
H -0.0 -1.5 1.4
H 1.2 -2.4 -0.4
H -0.6 -2.8 -1.9
H -1.4 -1.7 -0.9

17
transition state, 49.6 kcal/mol above the reactant
C -1.0 2.5 -0.1
C -0.6 1.1 0.3
N -1.1 -0.0 0.5
C 0.4 -1.3 0.6
N 1.5 -0.6 1.1
C 1.9 0.5 0.6
O 2.9 1.2 0.5
N 0.4 -1.7 -0.7
N -0.7 -2.6 -0.9
H -0.6 2.7 -1.0
H -2.1 2.6 -0.0
H -0.6 3.2 0.7
H 0.8 1.1 0.3
H -0.1 -1.9 1.3
H 1.3 -2.2 -0.9
H -0.7 -2.8 -1.9
H -1.5 -2.0 -0.8

17
product, 1.9 kcal/mol relative to the reactant
C -1.6 2.9 -0.6
C -1.5 1.4 -0.8
N -1.5 0.3 -0.9
C 1.1 -1.7 1.2
N 2.0 -0.8 1.5
C 2.3 0.2 0.6
O 3.4 0.5 0.2
N 0.5 -1.9 -0.0
N -0.7 -2.6 -0.1
H -1.1 3.3 -1.5
H -2.6 3.2 -0.5
H -1.0 3.2 0.3
H 1.4 0.7 0.2
H 0.7 -2.3 2.0
H 0.7 -1.3 -0.8
H -0.6 -3.3 -0.8
H -1.4 -2.0 -0.3

Bond lengths, start to saddle to product (Å; atoms in order): C2–H13 1.09, 1.43, 3.15; N3–C4 1.45, 1.93, 3.82; C6–H13 2.72, 1.27, 1.11